Calculated reactions (gas phase, no zero-point energy; relative to separate molecules; closed-shell steps only)

product, barrier (kcal/mol)

**O=C(F)C1CCNO1**
O=NCC/C=C(\O)F	46.3 ± 0.6
NCCC(=O)C(=O)F	63.9 ± 0.6
F.O=C=C1CCNO1	67.2 ± 0.6  (loss of hydrogen fluoride)
N=CC[C@H]1O[C@]1(O)F	70.8 ± 0.6
C=CNO/C=C(\O)F	80.6 ± 0.6
O/C(F)=C1\CCNO1	82.2 ± 0.6  ([1,3] hydrogen shift)

**CC/C=C(\C=N)C(C)N**
C/C=C/C(=C\N)C(C)N	32.3 ± 0.6  ([1,5] hydrogen shift)
C=C/C(=C\NC)C(C)N	77.0 ± 0.6  ([1,5] shift of a group)

**Cc1csc(N)c1.O=c1soc2csson12**
Cc1csc(NC(=O)SOc2csso[nH]2)c1	34.5 ± 1.2
CC1=CSC(=N)[C@H]1[C@@]12CSSON1C(=O)SO2	39.4 ± 1.2  (addition)

**C/C(=C/N)O[SiH2]N**
CC1=CN[SiH](N)O1.[H][H]	45.9 ± 0.5  (loss of hydrogen)
C/C(O)=C/N[SiH2]N	57.0 ± 0.5
C[C@H](C=N)[Si@H](N)O	74.3 ± 0.7
CC(=O)C=N.N[SiH3]	74.4 ± 0.5
C=C=CN.N[SiH2]O	79.7 ± 0.5